Calculated reactions (gas phase, no zero-point energy; reactants and products apart; closed-shell steps only)

O[CH:1]1[CH2:2]C(Cl)=C[O:3][NH:4]1 → ClC(C=[O:3])=[CH2:2].O[CH:1]=[NH:4] (retro-[4+2] cycloaddition): broken C1–C2, O3–N4; ΔE = -20.2 ± 0.6 kcal/mol   activation energy 25.6 ± 0.6 kcal/mol

ClC1=CO[NH:3][CH:2]([OH:1])C1 → Cl/C(=C/O[NH2:3])C[CH:2]=[O:1] (rearrangement): broken O1–H4, C2–N3; formed N3–H4; ΔE = 12.0 ± 0.6 kcal/mol   activation energy 44.8 ± 0.6 kcal/mol

* * *

C[C:3](C[C:2](F)=[CH2:1])=[NH:4] → C[C@:3]12C[C@@:2]1(F)[CH2:1][NH:4]2 (rearrangement): formed C1–N4, C2–C3; ΔE = 29.2 ± 0.5 kcal/mol   activation energy 62.4 ± 2.1 kcal/mol

N=C(C[C:2](F)=[CH2:1])[CH3:3] → N=C1C[C:2](F)([CH3:1])[CH2:3]1 (rearrangement): broken C3–H4; formed C1–H4, C2–C3; ΔE = 1.4 ± 0.5 kcal/mol   activation energy 66.1 ± 2.1 kcal/mol

CC(=N)[CH2:3][C:2](F)=[CH2:1] → CC(=N)[C@@H:3]1[CH2:1][C@H:2]1F (rearrangement): broken C3–H4; formed C1–C3, C2–H4; ΔE = 8.4 ± 0.5 kcal/mol   activation energy 70.6 ± 0.5 kcal/mol

C=[C:1]([F:2])[CH2:3]C(C)=N → C=[C:1]=[CH:3]C(C)=N.[FH:2] (loss of hydrogen fluoride): broken C1–F2, C3–H4; formed F2–H4; ΔE = 23.1 ± 0.5 kcal/mol   activation energy 71.5 ± 0.5 kcal/mol

CC(=N)C[C:2](=[CH2:1])[F:3] → CC(=N)C[C:2]#[CH:1].[FH:3] (loss of hydrogen fluoride): broken C1–H4, C2–F3; formed F3–H4; ΔE = 27.2 ± 0.5 kcal/mol   activation energy 74.4 ± 0.5 kcal/mol

C=C(F)[CH2:1][C:2](C)=[NH:3] → C=C(F)[CH3:1].C[C:2]#[N:3] (fragmentation): broken C1–C2, N3–H4; formed C1–H4; ΔE = 3.2 ± 0.5 kcal/mol   activation energy 95.2 ± 0.6 kcal/mol

* * *

C[C@@H]([C@]1([CH:2]=[O:3])CC[C@@H]1O)[SH:1] → C[C@H]1[C@@]2(CC[C@@H]2O)[C@@H:2]([OH:3])[S:1]1 (rearrangement): broken S1–H4; formed S1–C2, O3–H4; ΔE = 3.5 ± 0.7 kcal/mol   activation energy 49.0 ± 0.7 kcal/mol

C[C@H](S)[C@:1]1([CH:2]=O)CC[C@@H:3]1O → CC(S)[C:1]1=[C:3](O)CC1.O=[CH2:2] (loss of formaldehyde): broken C1–C2, C3–H4; formed C2–H4; ΔE = 27.1 ± 0.7 kcal/mol   activation energy 70.7 ± 0.7 kcal/mol

C[C@H](S)[C@]1(C=O)C[CH2:1][C@@H:2]1[OH:3] → C[C@H](S)[C@]1(C=O)C[CH:1]=[CH:2]1.[OH2:3] (loss of water): broken C1–H4, C2–O3; formed O3–H4; ΔE = 17.1 ± 0.7 kcal/mol   activation energy 77.3 ± 0.7 kcal/mol

* * *

CN(N)C([OH:3])=[S:4].CS[C:1]12C=[C:2]1C2 → CS[C:1]1=C[CH:2]([S:4]C(N(C)N)=[O:3])C1 (two become one): broken C1–C2, O3–H5; formed C2–S4, C2–H5; ΔE = -72.1 ± 0.8 kcal/mol   activation energy -7.5 ± 0.8 kcal/mol